Easiest reactions found, calculated (gas phase, no zero-point energy; reactants and products apart)

Reactions of CC1=C2[C@H](C)[C@H](C=N1)N2S
→ C/C=C1\C(C)=NC=CN1S: Ea = 6 ± 3 kJ/mol   energy change -306 ± 3 kJ/mol
→ CC1=NC=CC(C)/C1=N\S: Ea = 135 ± 11 kJ/mol   energy change -353 ± 3 kJ/mol

---

Reactions of C[C@H]1CO[C@](O)(C#CCl)C1
→ CC(CO)CC(=O)C#CCl: Ea = 181 ± 3 kJ/mol   energy change 11 ± 3 kJ/mol
→ CC(C=O)CC(O)=C=CCl: Ea = 194 ± 3 kJ/mol   energy change -26 ± 3 kJ/mol
→ CC1COC(=C=C(O)Cl)C1: Ea = 248 ± 3 kJ/mol   energy change -20 ± 3 kJ/mol
→ CC1C=C(C#CCl)OC1.O: Ea = 268 ± 3 kJ/mol   energy change 61 ± 3 kJ/mol
→ CC(/C=C(\O)C#CCl)CO: Ea = 343 ± 3 kJ/mol   energy change 42 ± 3 kJ/mol

---

Reactions of C#CNC(=N)Cl.N#C/N=N\CO
→ N=C(Cl)N=C=CC(=N)/N=N\CO: Ea = 99 ± 4 kJ/mol   energy change -126 ± 4 kJ/mol
→ N#C[N-]N(C=C=[NH+]C(=N)Cl)CO: Ea = 106 ± 4 kJ/mol   energy change -42 ± 4 kJ/mol